Calculated barriers (gas phase, electronic energies; relative to separate molecules; ±0.7 kcal/mol)

reactant: C=C(F)/C=C/[C:1](C)(N)[Br:2]
product: C=C(F)/C=C/[C:1](C)=[NH2+].[Br-:2]
bonds: broken C1-Br2
barrier: 17.6 kcal/mol

reactant: C=C(F)/C=[CH:1]/[C:2](C)([NH2:3])[Br:4]
product: C=C(F)C=[C:1]=[C:2](C)[NH2:3].[BrH:4]
bonds: broken C1-H5, C2-Br4, N3-H6; formed N3-H5, Br4-H6
barrier: 76.5 kcal/mol

reactant: C/[CH:3]=[C:4]1/C=NC1.O[C:1]1=C([OH:2])ON1
product: C[CH2:3][C@:4]1([C@:1]2(O)NOC2=[O:2])C=NC1
bonds: broken O2-H5; formed C1-C4, H5-C3
barrier: 18.7 kcal/mol

reactant: C/C=C1/[CH:3]=N[CH2:4]1.O[C:1]1=[C:2](O)ON1
product: C/C=C1/[C@@H:3]([C@:1]2(O)NO[C@H:2]2O)N=[CH:4]1
bonds: broken C4-H5; formed C1-C3, C2-H5
barrier: 26.2 kcal/mol